Easiest reactions found, calculated (gas phase, no zero-point energy; products apart, ions in contact; closed-shell steps only)

BC1=COC(C)(Cl)ON1

| product | barrier (kcal/mol) | reaction energy (kcal/mol) |
|---|---|---|
| BC(=N)C=O.CC(=O)Cl | 24.0 ± 0.6 | -14.5 ± 0.6 |
| BC1=COC(=C)ON1.Cl | 38.0 ± 0.6 | 38.6 ± 0.6 |
| CC1=[O+][BH2-]C(=N)C(Cl)O1 | 42.1 ± 0.7 | -45.9 ± 0.6 |
| BC1=COC(C)(Cl)[NH+]1[O-] | 69.3 ± 2.1 | 23.1 ± 0.6 |

CCSN(NO)C(C)CCl

| product | barrier (kcal/mol) | reaction energy (kcal/mol) |
|---|---|---|
| CC(CCl)/N=[NH+]\O.CC[S-] | 56.5 ± 2.1 | 50.9 ± 2.1 |
| CC(CCl)NNO.CC=S | 61.4 ± 0.7 | 13.3 ± 0.7 |
| CCS/N=C(\C)CCl.NO | 76.6 ± 0.7 | -5.9 ± 0.7 |

CC1CN1C(=C=O)C#N

| product | barrier (kcal/mol) | reaction energy (kcal/mol) |
|---|---|---|
| C=C(C)/N=C(/C#N)C=O | 42.1 ± 2.1 | -15.4 ± 0.6 |
| C/C=C/N=C(/C#N)C=O | 42.3 ± 2.1 | -16.8 ± 0.6 |
| C=CC/N=C(\C#N)C=O | 43.5 ± 0.6 | -13.9 ± 0.6 |
| C=CCNC(=C=O)C#N | 67.3 ± 0.7 | -5.6 ± 0.6 |
| CC1=NC1.N=C=C=C=O | 70.1 ± 0.6 | 33.8 ± 0.6 |
| CC1C=N1.N=C=C=C=O | 73.3 ± 0.6 | 39.0 ± 0.6 |

NCCO[C]C1=C(O)C1

| product | barrier (kcal/mol) | reaction energy (kcal/mol) |
|---|---|---|
| C=C([C]O)[C]OCCN | 31.9 ± 0.6 | 14.2 ± 0.6 |

CC/C=C1/C(C)=NCCN1C

| product | barrier (kcal/mol) | reaction energy (kcal/mol) |
|---|---|---|
| CCCC1=C(C)N=CCN1C | 60.4 ± 0.8 | 0.4 ± 0.8 |
| C=NC(=C\CC)/C(C)=N\CC | 85.5 ± 2.1 | 13.1 ± 0.8 |

CO[C@@]1(O)OC[C@@H]1C

| product | barrier (kcal/mol) | reaction energy (kcal/mol) |
|---|---|---|
| COC(=O)C(C)CO | 31.2 ± 0.3 | -25.1 ± 0.3 |
| CC1COC1=O.CO | 39.1 ± 0.3 | 1.6 ± 0.3 |
| C/C=C(\O)OC.C=O | 50.5 ± 0.4 | 25.3 ± 0.3 |
| C=CC.COC(=O)O | 54.1 ± 0.3 | -12.3 ± 0.3 |
| COCC(C)C(=O)O | 70.5 ± 0.3 | -23.4 ± 0.3 |

CCC1CN=C(CO)O1

| product | barrier (kcal/mol) | reaction energy (kcal/mol) |
|---|---|---|
| CCC1CN1C(=O)CO | 58.8 ± 0.6 | 15.8 ± 0.6 |
| C=O.[C-]#[N+]CC(O)CC | 62.2 ± 0.6 | 43.1 ± 0.7 |
| CCC/C=N\C(=O)CO | 63.7 ± 0.6 | 4.7 ± 0.6 |
| C/C=C/C/N=C(\O)CO | 68.6 ± 0.6 | 13.0 ± 0.6 |
| C/C=C/CNC(=O)CO | 74.2 ± 0.6 | -0.8 ± 0.6 |

CCNNC#CC(N)(O)OC

| product | barrier (kcal/mol) | reaction energy (kcal/mol) |
|---|---|---|
| CCNNC#CC(N)=O.CO | 36.6 ± 0.8 | -3.7 ± 0.8 |
| CC=N.COC(N)(O)C=C=N | 36.9 ± 0.8 | -23.4 ± 0.8 |
| CCNNC#CC(=O)OC.N | 41.6 ± 0.8 | -6.4 ± 0.8 |
| CCNNC#CC(=N)OC.O | 47.2 ± 0.8 | 6.7 ± 0.8 |
| CCNNC#CC(=N)O.CO | 53.6 ± 0.8 | 7.8 ± 0.8 |